Loss of hydrogen cyanide, calculated barrier and reaction energy (gas phase, electronic energies; products apart; closed-shell steps only; from a machine-learned potential)

(barrier, reaction energy; kJ/mol)
C=NCC(C)(C=N)CC | C#N.C=NCC(C)CC | 417 ± 9 | +41 ± 3
[C-]#[N+]N/C=C(\N)C#N | C#N.N#CC(=N)C=N | 92 ± 2 | -104 ± 2
C=NC(Cl)(CC)C(N)=O | C#N.CC/C(Cl)=C(\N)O | 277 ± 3 | +107 ± 3
C=NN1CCOC1(C)N | C#N.CC1(N)NCCO1 | 252 ± 3 | -44 ± 3
N#C[C@H]1CN[C@H](O)C=N1 | C#N.OC1=CN=CCN1 | 222 ± 3 | +78 ± 3
C=NC/C=C(\C)N=O | C#N.C=CC(C)N=O | 198 ± 2 | +28 ± 2
CC1CC=C1CC#N | C#N.C=C1C=CC1C | 347 ± 2 | +127 ± 2